Calculated relative energies of isomers, kcal/mol (gas phase, electronic energies; best shapes found; ±0.7 kcal/mol)

CC[C@@](F)(CCl)[C@@](N)(F)S  0
CC[C@](Cl)(CF)[C@@](N)(F)S  2
CC[C@](Cl)(CF)[C@@]([NH3+])(F)[S-]  16